Calculated reaction energies (electronic energies, gas phase; relative to separate molecules; products apart, ions in contact; closed-shell steps only; from a machine-learned potential)

**CSC1(O)CC1.N#CCC#N**
→ CSC1(OC(=N)CC#N)CC1: reaction energy -9.2 ± 0.8 kcal/mol


**CC#Cc1ccc(B(O)O)[nH]1**
→ CC#CC1=NC(B(O)O)C=C1: reaction energy 19.1 ± 0.8 kcal/mol
→ CC#CC1C=CC(B(O)O)=N1: reaction energy 24.6 ± 0.8 kcal/mol


**Nc1ccc(-c2cccs2)[nH]1**
→ [NH3+]c1ccc(-c2cccs2)[n-]1: reaction energy 34.2 ± 0.8 kcal/mol
→ [NH-]C1=CC=C(c2cccs2)[NH2+]1: reaction energy 45.7 ± 0.8 kcal/mol


**C=CCc1ccc(C(N)=O)[nH]1**
→ C=CCc1ccc(C(=N)O)[nH]1: reaction energy 14.4 ± 0.8 kcal/mol
→ C=CCC1C=CC(C(N)=O)=N1: reaction energy 17.7 ± 0.8 kcal/mol
→ C[C@H]1C[C@]12C=CC(C(N)=O)=N2: reaction energy 17.1 ± 0.8 kcal/mol
→ C=CCc1ccc[nH]1.N=C=O: reaction energy 23.0 ± 0.8 kcal/mol
→ C/C=C/c1ccc(C(N)=O)[nH]1: reaction energy -5.0 ± 0.8 kcal/mol


**CC(=O)Nc1ccc[nH]1**
→ CC(=O)NC1=NCC=C1: reaction energy 9.4 ± 0.6 kcal/mol
→ C/C([O-])=N/C1C=CC=[NH+]1: reaction energy 53.6 ± 0.6 kcal/mol
→ C/C([O-])=N/C1=CC=C[NH2+]1: reaction energy 50.4 ± 0.6 kcal/mol
→ C=C=O.N=C1CC=CN1: reaction energy 50.6 ± 0.6 kcal/mol
→ CC([O-])/N=C1\C=CC=[NH+]1: reaction energy 75.9 ± 2.1 kcal/mol
→ C/C(O)=N/c1ccc[nH]1: reaction energy 11.0 ± 0.6 kcal/mol
→ C.O=C=Nc1ccc[nH]1: reaction energy 17.9 ± 0.6 kcal/mol


**C/N=N/C=N\O.N=CC(N)NN**
→ C/N=N/[C@H](N=O)[C@H](N)[C@@H](N)NN: reaction energy -5.9 ± 0.8 kcal/mol
→ C=NN(/C=N\O)[C@H](N)[C@@H](N)NN: reaction energy -18.2 ± 0.8 kcal/mol


**NC1OC(=O)P1.OCNCS**
→ NC(O)PC(=O)OCNCS: reaction energy -18.5 ± 0.8 kcal/mol
→ NC(O)PC(=O)SCNCO: reaction energy -12.0 ± 0.8 kcal/mol


**NN1CSC(C(=O)Cl)C1**
→ O[C@]1(Cl)NN2CS[C@@H]1C2: reaction energy 5.0 ± 0.6 kcal/mol
→ NN(C=S)C/C=C(\O)Cl: reaction energy 12.2 ± 0.7 kcal/mol
→ CC(S/C=N\N)C(=O)Cl: reaction energy 2.4 ± 0.6 kcal/mol
→ NN1CS/C(=C(/O)Cl)C1: reaction energy 19.4 ± 0.6 kcal/mol


**N#Cc1ccc(C(Cl)C[S-])cc1**
→ N#Cc1ccc(C2CS2)cc1.[Cl-]: reaction energy -10.7 ± 0.8 kcal/mol
→ N#CC1=CC2SCC=C2C=C1.[Cl-]: reaction energy 7.8 ± 0.8 kcal/mol
→ N#Cc1ccc([C-](Cl)CS)cc1: reaction energy 13.6 ± 0.8 kcal/mol
→ N#Cc1ccc(/C=C/S)cc1.[Cl-]: reaction energy -8.3 ± 0.8 kcal/mol
→ N#Cc1ccc(SC[CH-]Cl)cc1: reaction energy 44.0 ± 0.8 kcal/mol


**CCCNNC[SiH3]**
→ CCC=N.CN[SiH3]: reaction energy -21.9 ± 0.5 kcal/mol
→ CCCN.N=C[SiH3]: reaction energy -3.6 ± 0.5 kcal/mol
→ CCC=N.NC[SiH3]: reaction energy -7.8 ± 0.5 kcal/mol
→ C=NNC[SiH3].CC: reaction energy 12.4 ± 0.5 kcal/mol


**O=Cc1ccc(Cc2ccccc2)[nH]1**
→ O=Cc1ccc2n1[C@H]1C=CC=C[C@@H]1C2: reaction energy 30.1 ± 1.0 kcal/mol


**ClCc1ccc[nH]1**
→ C=C1C=CC=N1.Cl: reaction energy 28.2 ± 0.5 kcal/mol
→ ClCC1=NCC=C1: reaction energy 13.7 ± 0.5 kcal/mol
→ ClCC1C=CC=N1: reaction energy 15.4 ± 0.5 kcal/mol
→ Cl/C=C1/C=CCN1: reaction energy 18.9 ± 0.5 kcal/mol